[1,3] hydrogen shift, calculated reaction energy and barrier (gas phase, no zero-point energy; closed-shell steps only; from a machine-learned potential, ±3 kJ/mol)

(reaction energy, barrier; kJ/mol)
CC(C)=C/N=C(\C)S → CC(=S)NC=C(C)C: -41, 107
CCC(CC)/N=N/CBO → CCC(CC)N/N=C\BO: 0, 217
C[C@H]1/C(=C(/O)Cl)[C@H]1N → C[C@@H]1[C@H](N)[C@@H]1C(=O)Cl: -132, 222
C=CC(O/C=C\O)S(C)=O → C=CC(O/C=C\O)[S+]([CH2-])O: +117, 226
C=CCO/C=C\S(C)(=O)=O → C=CCOC=C=S(C)(=O)O: +209, 260
CCC/C(Br)=C(\N)O → CCCC(Br)C(=N)O: -38, 262
C=CC(F)O/C=C/S(C)(=O)=O → C=CC(F)O/C=C/S(=C)(=O)O: +199, 265
C=CC(O/C=C\C#N)[N+](=O)[O-] → C=C/C(O/C=C\C#N)=[N+](/[O-])O: +38, 272
C/N=C(/OCC(N)=O)C(C)O → C/N=C(/O/C=C(\N)O)C(C)O: +111, 291
CCO/N=C(\C)C(C)Cl → CCON/C(C)=C(\C)Cl: +66, 308